Retro-[4+2] cycloaddition: 12 computed examples (gas phase, electronic energies; products apart; closed-shell steps only; machine-learned potential)

(reaction energy; kJ/mol)
CN1COOC(Cl)=N1 | C/N=N/C(=O)Cl.C=O | -172 ± 2
FCC12C=C1NOC2 | C=O.N=C1C=C1CF | -124 ± 2
FC1=C2CC2NCO1 | C=N.O=C(F)C1=CC1 | 60 ± 2
C1=CCNNC=1 | C#CC=N.C=N | -34 ± 2
OC1=C=CCC=N1 | C#N.C=CC#CO | 44 ± 2
CCC1=NN(C)COC1(C)O | C=O.CCC(/N=N/C)=C(\C)O | 124 ± 3
CC1(C)CC=NC(=O)O1 | C=CN=C=O.CC(C)=O | 83 ± 3
CC(C)C1=C=CCCC1 | C#CC(=C)C(C)C.C=C | 81 ± 2
CCC1=NN(C)COC1(C)O | C=O.CCC(/N=N/C)=C(/C)O | 136 ± 3
CC1(C)CCSC(F)=N1 | C=C.CC(C)=NC(F)=S | 165 ± 3
C1=NCONC1 | C=CN=C.N=O | 180 ± 9
CCC1(Cl)ONCN=C1C | C=N/C(C)=C(\Cl)CC.N=O | 219 ± 9